Easiest reactions found, calculated (gas phase, electronic energies; reactants and products apart; closed-shell steps only)

# O=N[C@@]1(F)CO[C@@H]1O
1. C=C(F)N=O.O=CO; activation energy 36.8 ± 0.7 kcal/mol; ΔE = -12.4 ± 0.6 kcal/mol
2. O=CC(F)(CO)N=O; activation energy 42.3 ± 0.6 kcal/mol; ΔE = -10.6 ± 0.6 kcal/mol

# C/N=C1/CC1ON
1. C/N=C(\N)CC=O; activation energy 37.6 ± 2.1 kcal/mol; ΔE = -82.5 ± 0.5 kcal/mol

# CC/C=C(\N)O.O=C1N(Cl)ON2NN1O2
1. CCCC(N)=O.O=C1N(Cl)ON2NN1O2; activation energy 13.4 ± 1.1 kcal/mol; ΔE = -24.4 ± 1.1 kcal/mol

# C/C=C(\C)C(=O)CC(C)=O
1. C=C(C)OC(C)C(C)=C=O; activation energy 42.5 ± 0.4 kcal/mol; ΔE = 26.4 ± 0.4 kcal/mol
2. C=C1C(=O)C[C@@](C)(O)[C@H]1C; activation energy 50.7 ± 0.4 kcal/mol; ΔE = -2.4 ± 0.4 kcal/mol
3. C/C=C(\C)C(=O)/C=C(/C)O; activation energy 61.6 ± 0.4 kcal/mol; ΔE = -2.8 ± 0.4 kcal/mol
4. CCC1(C)OC(C)=CC1=O; activation energy 66.0 ± 0.4 kcal/mol; ΔE = -10.7 ± 0.4 kcal/mol

# CC1C=CPN1
1. CC(=N)CC=P; activation energy 56.6 ± 0.5 kcal/mol; ΔE = 16.8 ± 0.4 kcal/mol
2. C.c1c[nH]pc1; activation energy 58.9 ± 0.4 kcal/mol; ΔE = -12.5 ± 0.4 kcal/mol
3. CC(C=N)C=P; activation energy 67.3 ± 0.4 kcal/mol; ΔE = 21.0 ± 0.4 kcal/mol
4. C=C/C=C\PN; activation energy 72.8 ± 0.4 kcal/mol; ΔE = 11.9 ± 0.4 kcal/mol
5. C/C(N)=C/C=P; activation energy 81.6 ± 0.5 kcal/mol; ΔE = 9.9 ± 0.4 kcal/mol
6. CC1CC=[PH]=N1; activation energy 85.2 ± 0.5 kcal/mol; ΔE = 40.6 ± 0.4 kcal/mol

# C/C=N\[SiH2]C1(C)CCCN=N1
1. C[C@@H]1N[SiH2][C@@]2(C)CCC=NN12; activation energy 41.2 ± 0.8 kcal/mol; ΔE = -18.3 ± 0.8 kcal/mol
2. C=C.C=N/N=C(/C)[SiH2]/N=C\C; activation energy 66.3 ± 0.8 kcal/mol; ΔE = 31.6 ± 0.8 kcal/mol
3. C.C/C=N\[SiH2]C1=NN=CCC1; activation energy 73.9 ± 0.8 kcal/mol; ΔE = 12.1 ± 0.8 kcal/mol